Lowest calculated barriers found (electronic energies, gas phase; relative to separate molecules; ±3 kJ/mol)

# C=CC=C(C)C.CC[SiH]1CC1
- CC[Si@@H]1CC[C@@H](C=C(C)C)C1: Ea = 188 kJ/mol, reaction energy -220 kJ/mol
- C/C=C\C(C)(C)[C@@H]1C[Si@@H]1CC: Ea = 246 kJ/mol, reaction energy -64 kJ/mol
- C=CCC(C)(C)CC[SiH]1CC1: Ea = 367 kJ/mol, reaction energy -71 kJ/mol